Calculated start, saddle point and product (gas phase, no zero-point energy; ±1.8 kJ/mol)

CC(=O)/C=C(\[O-])CCCO → C/C([O-])=C\C1(O)CCCO1

Start (Å)
C -1.99 -1.03 -2.38
C -1.39 0.35 -2.54
O -1.61 0.98 -3.59
C -0.59 0.89 -1.48
C -0.29 0.28 -0.26
O -0.63 -0.88 0.12
C 0.53 1.11 0.72
C 1.73 0.37 1.32
C 1.42 -0.47 2.55
O 0.64 -1.61 2.29
H -2.67 -1.20 -3.22
H -1.20 -1.78 -2.37
H -2.51 -1.13 -1.43
H -0.21 1.89 -1.65
H 0.87 2.02 0.23
H -0.13 1.42 1.54
H 2.19 -0.27 0.56
H 2.49 1.10 1.62
H 2.36 -0.81 3.00
H 0.93 0.18 3.29
H 0.08 -1.40 1.50

Saddle point (Å), 159 kJ/mol above the start
C -2.15 -1.30 -1.63
C -1.99 0.21 -1.54
O -2.91 0.92 -1.96
C -0.81 0.77 -0.95
C 0.28 0.09 -0.40
O 0.61 -1.16 -0.91
C 1.46 0.93 0.04
C 1.97 0.49 1.41
C 0.70 0.13 2.17
O -0.04 -0.68 1.34
H -3.18 -1.50 -1.92
H -1.47 -1.70 -2.38
H -1.91 -1.78 -0.68
H -0.84 1.84 -0.81
H 2.23 0.85 -0.73
H 1.14 1.97 0.09
H 2.59 -0.40 1.32
H 2.56 1.28 1.89
H 0.94 -0.36 3.13
H 0.16 1.07 2.42
H 0.70 -1.67 -0.08

Product (Å), 133 kJ/mol from the start
C -2.35 -0.93 -1.07
C -1.88 0.52 -1.05
O -2.76 1.39 -1.29
C -0.54 0.80 -0.79
C 0.53 -0.17 -0.50
O 0.76 -1.10 -1.55
C 1.81 0.54 -0.05
C 1.59 0.78 1.45
C 0.45 -0.20 1.79
O 0.31 -1.04 0.67
H -3.29 -0.99 -0.52
H -2.56 -1.21 -2.11
H -1.63 -1.63 -0.66
H -0.25 1.84 -0.81
H 2.65 -0.14 -0.21
H 1.99 1.45 -0.62
H 2.49 0.58 2.03
H 1.28 1.81 1.64
H 0.66 -0.83 2.66
H -0.48 0.35 1.96
H 1.26 -1.82 -1.14

Changing bonds at start, saddle and product (Å; atoms numbered as listed): O10–H21 0.99, 1.89, 2.19; C5–O10 3.31, 1.93, 1.48; O6–H21 1.64, 0.97, 0.96